Isomers, calculated energies in kJ/mol (gas phase, electronic energies; best shapes found)

C=C(C#N)/C(C)=C\C  0
C=C[C@]1(C)C[C@H]1C#N  31 ± 2
C=CC(=C)CC=C=N  115 ± 2
C=C=C(C)CC=C=N  166 ± 2

C=C/C=C(\C)Cl  0
C=C(Cl)/C=C/C  1 ± 2
CC1C=C(Cl)C1  42 ± 2

C=C/C(F)=C(\O)CC(=C)C  0
C=C=C(F)C(=O)C(C)(C)C  39 ± 3
C#C/C(F)=C(\O)CC(C)C  68 ± 3
C=C=C(F)C1(O)CC1(C)C  113 ± 3
CC1=C(F)C2(CC2(C)C)O1  119 ± 3

C[C@H]1CN=C[C@@H]1CCN  0
C[C@H]1CN[C@H]2NCC[C@@H]21  26 ± 3
C=NC/C(=C\C)CCN  91 ± 3
C=NCC(C)/C=C/CN  92 ± 3

CC(=N)C(C)(O)Cl  0
C/C(=N\O)C(C)Cl  132 ± 2
C/C(Cl)=C(/C)NO  199 ± 2

CCCCC(C)(N)B(O)S  0
CCCCC(=[NH2+])C[BH-](O)S  121 ± 3
CCCCC1([NH3+])C[B-]1(O)S  190 ± 3

C=CC1COC(=C)CC1=O  0
C=CC(=C)C(=O)CC(=C)O  19 ± 2
C=C=CCOC(=C)C[C]O  359 ± 2

C=C(C=C=S)C(=O)CF  0
C=C(C#CS)C(=O)CF  53 ± 3
C=C(C#C[S-])C(=[OH+])CF  166 ± 9
FCC1=C2CC2=C(S)O1  205 ± 3

CCC1(C)CCCC1=O  0
CCC1(C)CCC=C1O  47 ± 2
CCC(C)CCC=C=O  104 ± 2

S=NB1CNC=NO1  0
O/N=C1/NCB1N=S  193 ± 9
B1=N\SO/N=C/NC/1  200 ± 9
O=N/C=[NH+]\CB=N[S-]  255 ± 9
O=NC1NCB1N=S  265 ± 9
O=NC1NCB=[N+]1[S-]  368 ± 9